Addition, calculated reaction energy (gas phase, electronic energies; relative to separate molecules; closed-shell steps only; ±0.6 kcal/mol)

(reaction energy; kcal/mol)
C=COC.N=CCN → COC(C)N/C=C\N: -22
N=CCl.P → PNCCl: -22
C=CN(C)C.N=CCN → CC(/N=C/CN)N(C)C: -19
C=COC.COC=N → CO/C=N/C(C)OC: -21
C1=CCC=C1.COC=N → COC(N)C1C=CC=C1: -10
C=CNNON.CC1=CC(O)S1 → CC1=CC(OCCNNON)S1: -11